Calculated relative energies of isomers, kcal/mol (gas phase, no zero-point energy; best shapes found; ±0.6 kcal/mol)

| isomer | energy |
|---|---|
| CSC1[C]NOCC1 | 0 |
| CCONC#CSC | 10 |
| CCO/N=C\[C]SC | 19 |

| isomer | energy |
|---|---|
| CC(=O)C(O)(O)CCCl | 0 |
| O=CCC(O)(O)CCCl | 5 |
| OC(O)(CCCl)C1CO1 | 29 |

| isomer | energy |
|---|---|
| C/C=N/C(C)C(=N)CNC | 0 |
| C=NCC(=N)C(C)NCC | 4 |
| CCN1C(C)C(=N)CN1C | 13 |

| isomer | energy |
|---|---|
| CC1[BH2-][NH+]2CC(Cl)(N2)ON1 | 0 |
| CC([BH2-][NH+]1CC(Cl)=N1)NO | 9 |
| C=C(Cl)/N=[NH+]/[BH2-]C(C)NO | 11 |

| isomer | energy |
|---|---|
| N=C1CCC(O)O1 | 0 |
| N#CCCC(O)O | 3 |
| N=C=CCC(O)O | 30 |

| isomer | energy |
|---|---|
| NC(=O)n1cccc1 | 0 |
| NC(=O)C1C=CC=N1 | 14 |
| N=C(O)n1cccc1 | 15 |

| isomer | energy |
|---|---|
| CCC1=C(Br)C(=O)C1 | 0 |
| CC/C(C=C=O)=C\Br | 1 |
| C=C(CC)C(Br)=C=O | 6 |
| OC1=C(Br)C2(CC2)C1 | 24 |
| CCC1=C(Br)C(O)=C1 | 49 |

| isomer | energy |
|---|---|
| OC(O)Cc1ccc(Cl)cc1 | 0 |
| O[C@@H]1CC2=CC=C(Cl)C[C@@H]2O1 | 25 |
| O[C@@H]1C[C@@H]2C=CC(Cl)=C[C@H]2O1 | 32 |
| O[C@@H]1C[C@H]2C=CC(Cl)=C[C@@H]2O1 | 33 |

| isomer | energy |
|---|---|
| O=C(O)CC(O)O | 0 |
| OC(O)=CC(O)O | 23 |
| OC1CC(O)(O)O1 | 25 |

| isomer | energy |
|---|---|
| O=C1[C@@H](F)[C@H]2CO[C@@H]1CN2 | 0 |
| NCC1OCC=C(F)C1=O | 3 |
| NCC1OC=CC(F)=C1O | 8 |
| NCC1=C(O)C(F)=CCO1 | 9 |
| O[C@@]12NC[C@@H]1OCC=C2F | 17 |